Computed reactant, transition state and product (electronic energies, gas phase; machine-learned potential, ±0.6 kcal/mol)

N=C(N)NCCCN → N=C([NH-])[NH2+]CCCN ([1,3] hydrogen shift)

Start (Å)
N -0.33 -0.60 -1.75
C -0.73 -1.35 -0.79
N -0.91 -2.74 -0.84
N -1.06 -0.83 0.43
C -1.14 0.61 0.65
C 0.06 1.16 1.41
C 1.37 1.04 0.65
N 1.31 1.81 -0.59
H -0.08 -1.16 -2.56
H -0.65 -3.21 0.00
H -0.47 -3.16 -1.65
H -1.69 -1.40 0.97
H -1.23 1.10 -0.32
H -2.05 0.81 1.21
H -0.13 2.22 1.61
H 0.14 0.64 2.37
H 1.58 -0.03 0.48
H 2.17 1.43 1.27
H 0.81 1.27 -1.28
H 2.24 1.95 -0.95

Saddle point (Å), 49.2 kcal/mol above the start
N -0.68 -0.59 -1.93
C -0.70 -1.29 -0.86
N -0.25 -2.44 -0.33
N -1.42 -0.79 0.35
C -1.16 0.59 0.78
C 0.23 0.78 1.38
C 1.38 0.74 0.38
N 1.17 1.71 -0.69
H -0.14 -1.06 -2.65
H -0.86 -1.88 0.73
H 0.27 -3.09 -0.89
H -2.42 -0.92 0.20
H -1.30 1.25 -0.07
H -1.91 0.83 1.53
H 0.23 1.77 1.85
H 0.39 0.04 2.17
H 1.51 -0.29 0.01
H 2.29 1.00 0.91
H 0.55 1.30 -1.39
H 2.04 1.90 -1.16

Product (Å), +31.3 kcal/mol from the start
N -0.72 -0.58 -1.80
C -0.64 -1.41 -0.80
N -0.17 -2.56 -0.43
N -1.40 -0.84 0.40
C -1.13 0.58 0.77
C 0.25 0.77 1.37
C 1.40 0.71 0.37
N 1.18 1.67 -0.71
H -0.25 -0.98 -2.61
H -1.18 -1.49 1.15
H 0.32 -3.00 -1.21
H -2.39 -0.94 0.17
H -1.26 1.16 -0.14
H -1.90 0.87 1.49
H 0.25 1.77 1.82
H 0.41 0.05 2.17
H 1.53 -0.32 0.02
H 2.31 0.98 0.90
H 0.57 1.24 -1.40
H 2.05 1.88 -1.17

Changing bonds at start, saddle and product (Å; atoms numbered as listed): N3–H10 1.01, 1.34, 2.17; N4–H10 2.45, 1.28, 1.02


COC1=NC(C)(Cl)CC1 → COC1=CCC(C)=N1.Cl (loss of hydrogen chloride)

Start (Å)
C 0.53 0.99 -2.81
O -0.11 1.56 -1.66
C -0.07 0.82 -0.56
N 0.46 -0.34 -0.49
C 0.34 -0.78 0.88
C 0.07 -2.26 0.98
Cl 1.95 -0.46 1.69
C -0.71 0.12 1.55
C -0.65 1.39 0.70
H 0.44 1.73 -3.59
H 1.57 0.77 -2.58
H 0.03 0.06 -3.09
H -0.02 -2.57 2.02
H 0.88 -2.81 0.51
H -0.85 -2.48 0.45
H -0.52 0.28 2.60
H -1.68 -0.36 1.43
H -1.61 1.87 0.53
H 0.03 2.13 1.10

Saddle point (Å), 32.1 kcal/mol above the start
C 0.82 0.99 -2.74
O 0.05 1.56 -1.66
C -0.21 0.80 -0.64
N 0.17 -0.51 -0.62
C -0.25 -0.98 0.53
C 0.12 -2.32 1.02
Cl 1.73 0.97 2.10
C -1.12 -0.03 1.29
C -0.76 1.27 0.58
H 0.91 1.79 -3.46
H 1.79 0.68 -2.36
H 0.29 0.14 -3.16
H 0.80 -2.18 1.86
H 0.62 -2.90 0.25
H -0.76 -2.86 1.39
H -0.90 -0.03 2.35
H -2.16 -0.31 1.12
H -1.38 2.15 0.60
H 0.33 1.44 1.18

Product (Å), +20.9 kcal/mol from the start
C 0.94 1.03 -2.62
O 0.06 1.59 -1.66
C -0.29 0.81 -0.63
N 0.11 -0.54 -0.60
C -0.36 -1.04 0.49
C -0.13 -2.45 0.90
Cl 2.03 1.47 2.02
C -1.15 -0.04 1.29
C -1.01 1.18 0.45
H 1.13 1.82 -3.33
H 1.87 0.71 -2.16
H 0.48 0.18 -3.12
H 0.48 -2.48 1.80
H 0.38 -2.99 0.10
H -1.08 -2.94 1.12
H -0.74 0.05 2.30
H -2.19 -0.38 1.40
H -1.45 2.15 0.63
H 0.98 1.55 1.27

Changing bonds at start, saddle and product (Å; atoms numbered as listed): C5–Cl7 1.83, 3.19, 3.79; C9–H19 1.09, 1.25, 2.18; Cl7–H19 3.28, 1.74, 1.29